Calculated reaction energies (gas phase, electronic energies; products in contact; closed-shell steps only)

reaction, reaction energy (eV)
O=C(O)C[S-] -> O=C([O-])CS | +0.21 ± 0.02
O=C(O)C[S-] -> [O-]/C(O)=C\S | +1.17 ± 0.02
O=C(O)C[S-] -> O.O=C=C[S-] | +1.44 ± 0.02
C[S-] -> [CH2-]S | +1.82 ± 0.01
FC[S-] -> [CH2-]SF | +0.91 ± 0.01
FC[S-] -> F[CH-]S | +2.01 ± 0.01
OC[S-] -> C=O.[SH-] | +0.40 ± 0.01
OC[S-] -> [CH2-]SO | +1.49 ± 0.01
OC[S-] -> [H][H].[O-]C=S | +0.16 ± 0.01
OC[S-] -> [CH]O.[SH-] | +1.99 ± 0.01
FC(F)(F)C[S-] -> FCC(F)(F)[S-] | +0.07 ± 0.02
FC(F)(F)C[S-] -> FC(F)(F)[CH-]S | +1.32 ± 0.02
FC(F)(F)C[S-] -> F.FC(F)=C[S-] | +0.28 ± 0.02
FC(F)(F)C[S-] -> C=C(F)F.F[S-] | +2.09 ± 0.02
[S-]Cc1cccs1 -> [S-]/C=C\C=C1/CS1 | +1.21 ± 0.02
[S-]Cc1cccs1 -> [S-]/C=C\C#CCS | +1.57 ± 0.02
[S-]Cc1cccs1 -> S[CH-]c1cccs1 | +0.98 ± 0.02
[S-]Cc1cccs1 -> C1=CC2SC[C-]2S1 | +2.42 ± 0.02
[S-]Cc1cccs1 -> C=C1C=CC([S-])S1 | +0.38 ± 0.02